Easiest reactions found, calculated (electronic energies, gas phase; products apart, ions in contact; closed-shell steps only; from a machine-learned potential)

# CC1(Br)CN(C=O)S1

| product | reaction energy (eV) | barrier (eV) |
|---|---|---|
| C[C-]1CN(C=O)[S+]1Br | 1.03 ± 0.03 | 1.56 ± 0.02 |
| Br.CC1=CN(C=O)S1 | 0.77 ± 0.03 | 1.71 ± 0.02 |
| CC1(Br)CN=COS1 | -0.04 ± 0.02 | 2.22 ± 0.02 |
| C=C(C)Br.N1=S2OC12 | 1.85 ± 0.02 | 2.48 ± 0.02 |
| CC1(Br)C[S+]1/N=C\[O-] | 0.92 ± 0.02 | 2.89 ± 0.09 |

---

# CC[C@]1(Br)CC=C[C@H]1OC

| product | reaction energy (eV) | barrier (eV) |
|---|---|---|
| C=O.CCC1(Br)C=CCC1 | 0.24 ± 0.03 | 2.13 ± 0.03 |
| Br.CCC1=CC=CC1OC | 0.78 ± 0.03 | 2.17 ± 0.03 |
| CCC1(Br)C=CC=C1.CO | 0.52 ± 0.03 | 2.80 ± 0.03 |

---

# O[C@H]1C(=S)O[C@H]2C[C@@H]12

| product | reaction energy (eV) | barrier (eV) |
|---|---|---|
| O=C1[C@@H](S)O[C@H]2C[C@@H]12 | 0.15 ± 0.02 | 1.99 ± 0.03 |
| S[C@]12O[C@H]3C[C@H]3[C@H]1O2 | 1.11 ± 0.02 | 2.15 ± 0.02 |
| O=C(S)C(O)C1C=C1 | 1.22 ± 0.02 | 2.83 ± 0.03 |
| O[C@H]1C[C@H]1[C@H]1OC1=S | 1.23 ± 0.02 | 2.99 ± 0.03 |
| OC1=C([S-])[O+]=CCC1 | 1.16 ± 0.09 | 3.35 ± 0.02 |
| O/C=C(\S)OC1C=C1 | 2.28 ± 0.02 | 3.36 ± 0.02 |
| C[C@@H]1OC(=S)[C@@H]2O[C@@H]21 | 0.08 ± 0.02 | 3.54 ± 0.03 |
| OC(=S)C(O)C1C=C1 | 1.32 ± 0.02 | 3.72 ± 0.03 |
| O=CC(=S)OC1CC1 | 0.49 ± 0.02 | 3.87 ± 0.02 |

---

# CS(=O)(=O)C/C=C(\[O-])C[N+](=O)[O-]

| product | reaction energy (eV) | barrier (eV) |
|---|---|---|
| CS(=O)(=O)C/C=C(\[O-])CON=O | 0.26 ± 0.04 | 2.27 ± 0.09 |

---

# C[O+]([BH2-]O)C[SiH3]

| product | reaction energy (eV) | barrier (eV) |
|---|---|---|
| C[O+]1[BH2-]O[SiH2]C1.[H][H] | -0.52 ± 0.02 | 1.52 ± 0.02 |
| COBO.C[SiH3] | -2.16 ± 0.02 | 2.60 ± 0.02 |
| BOC[SiH3].CO | 0.41 ± 0.02 | 2.66 ± 0.02 |
| C[SiH2][O+](C)[BH2-]O | -1.97 ± 0.02 | 2.70 ± 0.02 |
| O[BH2-][O+]1C[SiH2]C1.[H][H] | 1.28 ± 0.02 | 3.77 ± 0.02 |

---

# CPC(C)(N)N=C=O

| product | reaction energy (eV) | barrier (eV) |
|---|---|---|
| CPC(C)=N.N#CO | 1.61 ± 0.03 | 1.25 ± 0.02 |
| C/P=C(/C)N.N=C=O | 0.42 ± 0.02 | 1.31 ± 0.02 |
| C=C(N)PC.N=C=O | 0.71 ± 0.02 | 1.55 ± 0.02 |
| CC(N)P(C)N=C=O | -0.70 ± 0.02 | 1.59 ± 0.02 |
| C=C(N)PC.N#CO | 1.78 ± 0.02 | 1.71 ± 0.02 |
| CPC(=O)/N=C(\C)N | -0.13 ± 0.02 | 2.16 ± 0.02 |
| C/C(N)=N\C=O.C=P | 1.26 ± 0.02 | 2.51 ± 0.03 |

---

# CCOC1C=C(CSCC)N1

| product | reaction energy (eV) | barrier (eV) |
|---|---|---|
| CCO/C=C/C(=N)CSCC | -0.93 ± 0.03 | 1.23 ± 0.03 |
| CC=O.CCSCC1C=CN1 | 0.49 ± 0.03 | 2.29 ± 0.03 |
| C=C.CCOC1C=C(CS)N1 | 1.16 ± 0.03 | 3.56 ± 0.09 |
| CCO[C@H]1[C@@H]2[C@@H](CSCC)N21 | 0.74 ± 0.03 | 3.75 ± 0.09 |

---

# CC1(C)C=CNNC1Cl

| product | reaction energy (eV) | barrier (eV) |
|---|---|---|
| CC1(C)C=CNN=C1.Cl | 0.23 ± 0.03 | 0.90 ± 0.03 |
| CC(C)=CC=N.N=CCl | 0.30 ± 0.03 | 2.01 ± 0.03 |
| CC1(C)[C@H](Cl)N[C@H]1C=N | -0.18 ± 0.03 | 2.34 ± 0.09 |
| CC(C)(CC=N)C(=N)Cl | -0.71 ± 0.03 | 2.92 ± 0.09 |
| C.CC1=CC=NNC1Cl | 0.02 ± 0.03 | 3.47 ± 0.03 |

---

# C=NC(C)(N)C(=C)C

| product | reaction energy (eV) | barrier (eV) |
|---|---|---|
| C#N.CC(C)=C(C)N | -0.02 ± 0.02 | 1.64 ± 0.03 |
| C=C(C)C(C)=N.C=N | 0.53 ± 0.02 | 2.39 ± 0.02 |
| C=C(C)C(=C)N.C=N | 0.71 ± 0.02 | 2.69 ± 0.02 |
| C=C1CCNC1(C)N | -0.62 ± 0.02 | 2.71 ± 0.09 |
| C=NC1(C)NC1(C)C | 0.27 ± 0.02 | 3.34 ± 0.02 |

---

# C[C@H]1C=C[C@@H](O)CN1S

| product | reaction energy (eV) | barrier (eV) |
|---|---|---|
| C[C@H]1C=C[C@@H](O)C=[N+]1[S-].[H][H] | 1.45 ± 0.03 | 2.22 ± 0.03 |
| C[C@H]1C[C@@H]2SN1C[C@@H]2O | -0.42 ± 0.03 | 2.96 ± 0.09 |
| CC1C=CC=CN1S.O | 0.23 ± 0.03 | 3.00 ± 0.03 |
| CC1C=CC(=[OH+])CN1.[SH-] | 1.88 ± 0.09 | 3.11 ± 0.03 |
| C[C@H]1C[C@H]2O[C@H]2CN1S | 0.43 ± 0.03 | 3.18 ± 0.03 |
| C=C/C=C\C(O)CNS | 0.69 ± 0.03 | 3.64 ± 0.03 |
| CC1C=C=CCN1S.O | 2.26 ± 0.03 | 3.75 ± 0.03 |
| CC(/C=C\C=O)N(C)S | 0.57 ± 0.03 | 4.09 ± 0.03 |

---

# CNCC(C)(C)C=O

| product | reaction energy (eV) | barrier (eV) |
|---|---|---|
| C=O.CNC=C(C)C | 1.19 ± 0.02 | 2.65 ± 0.02 |
| C.CNCC(C)=C=O | 0.95 ± 0.02 | 3.76 ± 0.02 |
| C=NC.CC(C)C=O | 0.88 ± 0.02 | 4.37 ± 0.03 |

---

# C=NC(=C=O)SCC

| product | reaction energy (eV) | barrier (eV) |
|---|---|---|
| CCSC1=NCC1=O | -0.16 ± 0.02 | 1.19 ± 0.02 |
| C/C=[S+]\C(=C=O)[N-]C | 2.09 ± 0.09 | 2.22 ± 0.03 |
| C=C.C=NC(=S)C=O | 0.99 ± 0.02 | 2.31 ± 0.03 |
| CCC/N=C1\SC1=O | -0.02 ± 0.02 | 2.39 ± 0.09 |
| C#N.CCSC#CO | 1.49 ± 0.02 | 2.76 ± 0.02 |
| C=NC#CO.CC=S | 2.53 ± 0.02 | 2.83 ± 0.03 |